[1,5] hydrogen shift, calculated barrier and reaction energy (gas phase, no zero-point energy; closed-shell steps only)

(barrier, reaction energy; kcal/mol)
C=C=C(CC)SNO → C=C/C(CC)=[S+]\N[O-]: 27 ± 1, 10 ± 2
C/C=N\C(=N)C=O → C=C/N=C(\N)C=O: 29 ± 1, -5 ± 1
N=C(NO)C(=O)N=C=CO → N=C(NO)/C(O)=N/C#CO: 40 ± 1, 14 ± 1
N=C=C=NC1=CCNC1 → [NH-]C=C=NC1=CC[NH+]=C1: 43 ± 2, 20 ± 2
COCC1C=C[O+]=C1c1ccc(C#N)cc1 → C/[O+]=C\C1C=CO/C1=C1\C=CC(C#N)=CC1: 50 ± 1, 43 ± 1
CC(S)([BH2-]C1=NC1)C(O)=[OH+] → CC(S)([BH2-]C1=[N+]=C1)C(O)O: 51 ± 1, 19 ± 1
CCC1C=C(NC)C(Cl)=C=N1 → CCc1cc(NC)c(Cl)cn1: 52 ± 1, -79 ± 1
C=N/C(SC)=C(\C)O → C=[S+]/C([N-]C)=C(/C)O: 55 ± 2, 53 ± 2
CC#C/C(=C\CCO)C(C)C → CC=C=C(/C=C\CO)C(C)C: 55 ± 1, 5 ± 1
CC(=O)C1CCC=C1N(C)C → C=C([O-])C1CCCC1=[N+](C)C: 56 ± 1, 35 ± 1
C=C(C#C[SiH3])/N=C\Cl → CC(=C=C=[SiH2])/N=C\Cl: 58 ± 1, 21 ± 1
C/C=C(\Cl)N=C=C=O → C=C/C(Cl)=N/C=C=O: 71 ± 1, -26 ± 1
CC#CC1=CCCC1 → CC=C=C1C=CCC1: 84 ± 1, 2 ± 1
C=C1C(C)=C2NCCC12 → CC1=C(C)C2CC=[NH+][C-]12: 89 ± 2, 30 ± 1
CCC1C=C(NC)C(Cl)=C=N1 → C=[NH+]C1=CC(CC)[N-]C=C1Cl: 90 ± 2, -1 ± 2